Computed reactions, easiest found (electronic energies, gas phase; products apart; closed-shell steps only; from a machine-learned potential)

reaction, barrier, reaction energy (kcal/mol)
O=CC1CCCSC1>>C=C(C=O)CCCS,70.7 ± 0.6,15.6 ± 0.6
O=CC1CCCSC1>>C1=CSCCC1.C=O,75.0 ± 0.6,29.3 ± 0.6
O=CC1CCCSC1>>[CH2-][S+]1CCCC1C=O,76.9 ± 2.1,53.9 ± 0.6
O=CC1CCCSC1>>O/C=C1/CCCSC1,79.1 ± 0.6,7.8 ± 0.6
O=CC1CCCSC1>>CCCC(C=O)C=S,79.5 ± 2.1,20.5 ± 0.6
O=CC1CCCSC1>>CC(C=O)CCC=S,81.6 ± 2.1,18.3 ± 0.6
O=CC1CCCSC1>>C=CCSC/C=C/O,82.1 ± 0.6,30.2 ± 0.6
O=CC1CCCSC1>>O[C@H]1[C@H]2CC[C@@H]1SC2,82.4 ± 0.6,-2.3 ± 0.6
O=CC1CCCSC1>>C=CCC(C=O)CS,82.6 ± 2.1,22.4 ± 0.6
O=CC1CCCSC1>>C[C@H]1C[C@@H](C=O)CS1,97.6 ± 0.6,1.1 ± 0.6
BrCC1=CNCOC1>>C=C(C=N)CBr.C=O,42.5 ± 0.6,25.5 ± 0.6
BrCC1=CNCOC1>>C=N/C=C(\CO)CBr,64.9 ± 0.6,12.1 ± 0.6
BrCC1=CNCOC1>>BrCC1=COCN=C1.[H][H],72.6 ± 0.6,28.6 ± 0.6